Computed reactions, easiest found (electronic energies, gas phase; relative to separate molecules; products apart, ions in contact; machine-learned potential)

From NNCC=S

| product | reaction energy (kcal/mol) | barrier (kcal/mol) |
|---|---|---|
| C=CS.N=N | 16 ± 1 | 30 ± 1 |
| N.N=CC=S | -14 ± 1 | 53 ± 1 |
| N=[NH+]CC[S-] | 33 ± 2 | 53 ± 2 |
| NN/C=C/S | -3 ± 1 | 57 ± 1 |
| N[NH2+]/C=C/[S-] | 28 ± 1 | 65 ± 1 |

From C[C@H]1[C@@H]2CN=C(N=O)[C@H]1CN2

| product | reaction energy (kcal/mol) | barrier (kcal/mol) |
|---|---|---|
| C[C@H]1[C@@H]2C=N/C(=N/[O-])[C@H]1C[NH2+]2 | 29 ± 1 | 51 ± 1 |
| C=N[C@H]1CNC(N=O)=C[C@H]1C | 8 ± 1 | 58 ± 1 |
| C[C@@H]1[C@H]2C=NC[C@@H]1[NH+]=C2.[N-]=O | 35 ± 2 | 75 ± 1 |
| C=N[C@H](N=O)[C@H]1CN=C[C@@H]1C | 15 ± 1 | 86 ± 1 |

From C=C(C#N)CS.CNC/N=C\O

| product | reaction energy (kcal/mol) | barrier (kcal/mol) |
|---|---|---|
| CN/C=N/[C@H](O)C[C@H](C#N)CS | -28 ± 1 | 41 ± 1 |

From C#C[C@H](C)[C@@H]1C(=S)[C@@H]1N

| product | reaction energy (kcal/mol) | barrier (kcal/mol) |
|---|---|---|
| C#CC(C)/C=C(\[S-])C=[NH2+] | -18 ± 1 | 5 ± 1 |
| C#C[C@H](C)/C=C1/S[C@@H]1N | -15 ± 1 | 17 ± 1 |
| CC=C=CSC1=CC1N | 11 ± 1 | 38 ± 1 |

From O=CNCF.OCC1CCS1

| product | reaction energy (kcal/mol) | barrier (kcal/mol) |
|---|---|---|
| O[C@H](NCF)OC[C@@H]1CCS1 | 1 ± 1 | 39 ± 1 |

From C[C@]1(SC#N)CC[C@H]1S

| product | reaction energy (kcal/mol) | barrier (kcal/mol) |
|---|---|---|
| CC1=CCC1S.N=C=S | 21 ± 1 | 47 ± 1 |
| C=C1CCC1S.N=C=S | 22 ± 1 | 48 ± 1 |
| C[C@]12CC[C@H]1SC(=N)S2 | -10 ± 1 | 56 ± 1 |
| CC(CCC=S)SC#N | -2 ± 1 | 68 ± 1 |